Loss of formaldehyde, calculated (electronic energies, gas phase; products apart, ions in contact; closed-shell steps only; machine-learned potential, ±0.6 kcal/mol)

(reaction energy, barrier; kcal/mol)
C=C(S)N(P)OC → C/C(S)=N\P.C=O: -29, 31
CON(C#N)C(=O)F → C=O.N=C=NC(=O)F: -25, 38
C=C(O)C(/C=C\Cl)CO → C/C(O)=C\C=C/Cl.C=O: 14, 47
NC/C(=C\O)OCO → C=O.NC/C(O)=C\O: 16, 51
COCO/C=C\C=[NH+]\C(C)=O → C=O.C=[O+]C/C=C/NC(C)=O: 32, 44
CCC(CO)CCO → C=O.CCCCCO: 20, 92